Calculated relative energies of isomers, eV (gas phase, electronic energies; best shapes found; machine-learned potential)

| isomer | energy |
|---|---|
| O=C1CC=C(F)S1 | 0.00 |
| O=C/C=C\C(F)=S | 0.88 ± 0.02 |
| O=C=CCC(F)=S | 0.90 ± 0.02 |
| O=C1CC1C(F)=S | 1.65 ± 0.02 |

---

| isomer | energy |
|---|---|
| C=NNC(=O)C(=C)C | 0.00 |
| CC12CCN1NC2=O | 0.59 ± 0.02 |
| CC1=C([O-])[NH+]=NCC1 | 0.89 ± 0.09 |
| CC12CCN1N=C2O | 1.13 ± 0.02 |

---

| isomer | energy |
|---|---|
| C=C(N)CC(C)=O | 0.00 |
| C=C(O)CC(C)=N | 0.28 ± 0.02 |
| CC1(N)CC(=O)C1 | 0.37 ± 0.02 |
| CC(C)(N)C=C=O | 0.42 ± 0.02 |
| C=C([O-])CC(C)=[NH2+] | 1.68 ± 0.02 |

---

| isomer | energy |
|---|---|
| COCC(O)C(=O)CO | 0.00 |
| COC(CO)C(=O)CO | 0.09 ± 0.02 |
| COC/C(O)=C(\O)CO | 0.48 ± 0.02 |
| COCC(O)/C(O)=C\O | 0.50 ± 0.02 |
| COC[C@@H](O)[C@]1(O)CO1 | 0.82 ± 0.02 |

---

| isomer | energy |
|---|---|
| O=C(CO)C(O)CCl | 0.00 |
| OC/C(O)=C(\O)CCl | 0.42 ± 0.02 |
| O/C=C(/O)C(O)CCl | 0.45 ± 0.02 |
| O[C@@H](CCl)[C@]1(O)CO1 | 0.80 ± 0.02 |

---

| isomer | energy |
|---|---|
| CC1=C(N)C[C@@](C)(S)[C@@H]1N | 0.00 |
| C[C@@H]1C(=N)C[C@@](C)(S)[C@@H]1N | 0.02 ± 0.03 |
| C[C@]12S[C@](C)(C[C@H]1N)[C@@H]2N | 0.20 ± 0.03 |
| C/C(C=N)=C(\N)CC(C)S | 0.44 ± 0.03 |
| CC(=S)C(N)/C(C)=C(\C)N | 0.67 ± 0.03 |
| C/C=C(/N)CC(C)(S)C=N | 0.76 ± 0.03 |
| CC(=S)C/C(N)=C(/C)CN | 0.78 ± 0.03 |
| CC(=C=N)C(N)C(C)(C)S | 1.12 ± 0.03 |
| C[C@H]1[C@]2(N)[C@](C)(S)C[C@]12N | 1.35 ± 0.03 |